Lowest calculated barriers found (gas phase, electronic energies; relative to separate molecules; products apart, ions in contact)

product, barrier, reaction energy (kcal/mol)

From CO/N=C(/C)N.FC1=C2CN2S1
CO/N=C(/C)[NH-].FC1=CCN=[S+]1	26.2 ± 2.3	-26.7 ± 2.2

* * *

From CC(=O)NC1CCC(=O)N1
CC(=O)NC1CCC(O)=N1	52.0 ± 0.7	11.5 ± 0.7
C/C([O-])=N/C1CCC(=O)[NH2+]1	57.1 ± 0.7	52.4 ± 0.7
CC(=O)/N=C/CCC(=N)O	59.7 ± 0.7	30.0 ± 0.7
C/C(O)=N/C1CCC(=O)N1	61.7 ± 0.7	15.3 ± 0.7
CC(N)=O.O=C1CCC=N1	62.2 ± 0.7	26.9 ± 0.7
CC(=O)NC1CC=C(O)N1	78.5 ± 0.7	27.3 ± 0.7
C.O=C=NC1CCC(=O)N1	86.5 ± 0.7	17.1 ± 0.7
CCC(N=C=O)NC(C)=O	101.5 ± 0.7	13.0 ± 0.7